Reactions found by calculation (gas phase, electronic energies; reactants and products apart; closed-shell steps only; from a machine-learned potential, ±3 kJ/mol)

reactant: COC(=[O:2])[O:3][OH:4].OCOC=[S:1]
product: COC([OH:2])=[O:3].OCOC=[S:1]=[O:4]
bonds: broken O3–O4, O4–H5; formed S1–O4, O2–H5
reaction energy: -176 kJ/mol
barrier: 59 kJ/mol

* * *

reactant: CCC(=C=[C:1]=C(O)[OH:2])CC
product: CCC(=C=[CH:1]C(O)=[O:2])CC
bonds: broken O2–H3; formed C1–H3
reaction energy: -153 kJ/mol
barrier: 145 kJ/mol

reactant: CCC(=C=C=[C:1]([OH:2])[OH:3])CC
product: CCC(=C=C=[C:1]=[O:3])CC.[OH2:2]
bonds: broken C1–O2, O3–H4; formed O2–H4
reaction energy: 30 kJ/mol
barrier: 201 kJ/mol

reactant: CC[C:3](=C=[C:4]=C(O)O)[CH2:2][CH3:1]
product: CC[C:3]#C[CH:4]=C(O)O.[CH2:1]=[CH2:2]
bonds: broken C1–H5, C2–C3; formed C4–H5
reaction energy: 45 kJ/mol
barrier: 215 kJ/mol

* * *

reactant: NS[C@H]1CC[C@H]([OH:1])[C:2]1=[O:3]
product: NS[C@H]1CC[C@@H]2[O:1][C@:2]12[OH:3]
bonds: broken O1–H4; formed O1–C2, O3–H4
reaction energy: 86 kJ/mol
barrier: 251 kJ/mol

reactant: NS[C@H:1]1CC[C@H:2]([OH:3])[C:4]1=O
product: NS[CH2:1]CC[CH:2]=[O:3].[O+]#[C-:4]
bonds: broken C1–C4, C2–C4, O3–H5; formed C1–H5
reaction energy: 54 kJ/mol
barrier: 332 kJ/mol

reactant: NS[C@@H]1C(=O)[C@@H:3](O)[CH2:2][CH2:1]1
product: NSC(C(=O)[CH2:3]O)[CH:1]=[CH2:2]
bonds: broken C1–H4, C2–C3; formed C3–H4
reaction energy: 83 kJ/mol
barrier: 337 kJ/mol

reactant: NS[C@@H]1C[CH2:1][C@@H:2]([OH:3])C1=O
product: NSC(C[CH3:1])C(=O)[CH:2]=[O:3]
bonds: broken C1–C2, O3–H4; formed C1–H4
reaction energy: 49 kJ/mol
barrier: 409 kJ/mol